Computed reactions, easiest found (electronic energies, gas phase; reactants and products apart)

**C=COC.CSC(C)=N**
→ C=C(NC(C)OC)SC: Ea = 40.0 ± 0.6 kcal/mol   reaction energy -11.8 ± 0.6 kcal/mol
→ COC(CC(C)=N)SC: Ea = 54.4 ± 0.6 kcal/mol   reaction energy -18.1 ± 0.6 kcal/mol
→ COC(C)CSC(C)=N: Ea = 85.0 ± 0.6 kcal/mol   reaction energy -21.4 ± 0.6 kcal/mol
→ COCC/N=C(\C)SC: Ea = 89.9 ± 0.6 kcal/mol   reaction energy -14.8 ± 0.6 kcal/mol

* * *

**C=COCC(C)OC**
→ C=C(C)OC.CC=O: Ea = 52.5 ± 0.3 kcal/mol   reaction energy -0.4 ± 0.3 kcal/mol
→ C=CCOC=C.CO: Ea = 69.3 ± 0.3 kcal/mol   reaction energy 19.5 ± 0.3 kcal/mol
→ C=C.COC(C)C=O: Ea = 100.7 ± 0.4 kcal/mol   reaction energy 10.5 ± 0.3 kcal/mol

* * *

**C[C@H]1CC[C@@H](Cl)O1**
→ CC1CC=CO1.Cl: Ea = 38.2 ± 0.5 kcal/mol   reaction energy 20.7 ± 0.5 kcal/mol
→ C[C@H]1C[C@@H](Cl)CO1: Ea = 65.8 ± 0.5 kcal/mol   reaction energy 6.0 ± 0.5 kcal/mol
→ CC(Cl)CCC=O: Ea = 67.0 ± 0.5 kcal/mol   reaction energy 2.4 ± 0.5 kcal/mol
→ C=CCCC(O)Cl: Ea = 69.6 ± 0.5 kcal/mol   reaction energy 13.2 ± 0.5 kcal/mol
→ CCCCC(=O)Cl: Ea = 86.9 ± 2.1 kcal/mol   reaction energy -5.3 ± 0.5 kcal/mol
→ CC(O)C/C=C\Cl: Ea = 91.0 ± 0.5 kcal/mol   reaction energy 14.9 ± 0.5 kcal/mol

* * *

**C=C(O)N=O**
→ O=C1CN1O: Ea = 26.3 ± 0.3 kcal/mol   reaction energy 16.9 ± 0.4 kcal/mol
→ OC1=NOC1: Ea = 42.6 ± 0.4 kcal/mol   reaction energy 3.5 ± 0.4 kcal/mol
→ O/N=C1/CO1: Ea = 46.7 ± 2.0 kcal/mol   reaction energy 18.4 ± 0.4 kcal/mol
→ C=C([O-])[NH+]=O: Ea = 48.2 ± 0.4 kcal/mol   reaction energy 23.8 ± 2.0 kcal/mol
→ CC(=O)N=O: Ea = 70.9 ± 0.4 kcal/mol   reaction energy -1.4 ± 2.0 kcal/mol